Isomers by computed energy, kJ/mol (electronic energies, gas phase; best shapes found)

CC(=S)[SiH2]C(C)N < C=C(S)[SiH2]C(C)N < C/C(S)=[SiH]/C(C)N < C[C]S[SiH2]C(C)N
0, 8 ± 2, 86 ± 2, 152 ± 2

---

C/C(=C/S)CCC=O < CC1(C(S)C=O)CC1 < CC(C=S)C/C=C/O < C[C@]12C[C@H]1[C@H](O)[C@H]2S
0, 34 ± 2, 41 ± 2, 85 ± 2

---

CC1CCC#[N+]c2ccccc21 ≈ C[C+](CCC#N)c1ccccc1 < CC1(CC#N)CC12C=C[CH+]C=C2 < C/N=C1/CC[C+]1c1ccccc1
0, 0, 49 ± 4, 123 ± 4

---

CC1C[CH+]CCC1 < C[C+](C)C1CCC1 < CCC[C+]1CCC1 < C[CH+]CC1CCC1
0, 36 ± 1, 83 ± 1, 103 ± 1

---

ClC1=C(Cl)NCC1 < Cl[C@H]1N2CC[C@@]12Cl < C=[NH+][C-](Cl)C(=C)Cl < ClC1=C(Cl)[NH2+]C[CH-]1
0, 131 ± 2, 147 ± 2, 193 ± 2

---

NC(=O)c1cncs1 < N=C(O)c1cncs1 < NC(=O)C=C=NC=S < O=C1NC12C=NCS2
0, 49 ± 2, 176 ± 2, 238 ± 2

---

CC(=O)NCC(=N)N < CC1(O)N=C(N)CN1 < CC1(O)NCC(=N)N1 < C/C(O)=N\CC(=N)N < CC1(O)NC=C(N)N1
0, 43 ± 2, 55 ± 2, 62 ± 2, 99 ± 2

---

N=C(O)C(=O)C(N)(Cl)C=O < NC1(Cl)CONC(=O)C1=O < NC1(Cl)CON=C(O)C1=O < N=C(Cl)CONC(O)=C=O
0, 127 ± 3, 135 ± 3, 307 ± 3

---

CCCC(N)C/C=N/O < CCCC(N)CCN=O < CCCC1CC[NH+]([O-])N1
0, 69 ± 3, 122 ± 3

---

C#Cc1cncs1 < C#Cc1c[nH+][c-]s1 < C#CC=C=NC=S < C1=C=CSC=NC=1 < C#CC1[C]N=CS1
0, 120 ± 2, 193 ± 2, 241 ± 2, 320 ± 9